Computed reactant, transition state and product (gas phase, electronic energies; ±0.03 eV)

C#CC(CC)CN → C=C=CCC.C=N

18
reactant, positions in Å
C -0.957 -1.881 -1.464
C -0.321 -1.251 -0.655
C 0.449 -0.451 0.299
C -0.404 -0.037 1.507
C -1.620 0.811 1.157
C 1.086 0.755 -0.413
N 2.007 0.432 -1.490
H -1.517 -2.448 -2.165
H 1.267 -1.078 0.668
H 0.242 0.508 2.200
H -0.730 -0.941 2.024
H -2.201 1.028 2.052
H -2.265 0.287 0.453
H -1.335 1.762 0.710
H 1.621 1.345 0.334
H 0.300 1.388 -0.823
H 2.770 -0.135 -1.143
H 1.531 -0.121 -2.192

18
transition state, 2.16 eV above the reactant
C -0.173 -1.382 -1.692
C -0.166 -1.309 -0.430
C 0.289 -0.744 0.721
C -0.591 0.099 1.616
C -1.790 0.703 0.903
C 1.443 0.740 -0.340
N 1.580 0.508 -1.645
H -0.597 -1.998 -2.462
H 1.084 -1.281 1.229
H 0.024 0.889 2.057
H -0.933 -0.513 2.453
H -2.366 1.328 1.581
H -2.443 -0.080 0.518
H -1.484 1.313 0.053
H 2.275 0.583 0.335
H 0.726 1.500 -0.055
H 2.415 -0.046 -1.817
H 0.633 -0.336 -1.965

18
product, 0.83 eV relative to the reactant
C -0.255 -1.365 -1.630
C -0.093 -1.233 -0.339
C 0.075 -1.074 0.949
C -0.773 -0.181 1.817
C -1.904 0.510 1.073
C 1.886 1.322 -0.790
N 2.123 1.157 -2.028
H -0.902 -2.133 -2.034
H 0.875 -1.624 1.434
H -0.124 0.564 2.287
H -1.178 -0.780 2.636
H -2.480 1.141 1.747
H -2.577 -0.222 0.629
H -1.520 1.132 0.265
H 2.536 0.970 0.012
H 0.979 1.840 -0.494
H 2.999 0.654 -2.155
H 0.257 -0.705 -2.318

Bond lengths, start to saddle to product (Å; atoms in order): C3-C6 1.54, 2.16, 3.47; N7-H18 1.01, 1.31, 2.65; C1-H18 3.13, 1.35, 1.08


CCc1c(C)ccnc1O → CCc1c(C)cc[nH]c1=O (hydrogen shift)

21
reactant, positions in Å
C -0.647 0.666 2.247
C -0.036 1.274 0.985
C 0.352 0.221 -0.013
C -0.472 -0.182 -1.061
C -1.816 0.452 -1.282
C -0.020 -1.192 -1.917
C 1.220 -1.758 -1.700
N 2.025 -1.391 -0.695
C 1.581 -0.440 0.105
O 2.394 -0.079 1.128
H -0.945 1.443 2.950
H -1.528 0.071 2.004
H 0.072 0.014 2.742
H 0.848 1.851 1.255
H -0.745 1.966 0.530
H -1.710 1.495 -1.581
H -2.360 -0.071 -2.064
H -2.417 0.434 -0.374
H -0.633 -1.527 -2.741
H 1.597 -2.538 -2.348
H 3.179 -0.631 1.038

21
transition state, 1.61 eV above the reactant
C -0.720 0.738 2.282
C -0.112 1.348 1.019
C 0.331 0.292 0.051
C -0.422 -0.173 -1.018
C -1.776 0.412 -1.306
C 0.074 -1.197 -1.858
C 1.312 -1.748 -1.619
N 2.030 -1.300 -0.581
C 1.581 -0.329 0.239
O 2.508 -0.160 1.123
H -1.019 1.515 2.984
H -1.597 0.138 2.042
H 0.007 0.093 2.774
H 0.758 1.947 1.295
H -0.828 2.016 0.543
H -1.689 1.451 -1.625
H -2.279 -0.142 -2.094
H -2.408 0.396 -0.418
H -0.518 -1.549 -2.688
H 1.739 -2.530 -2.228
H 2.964 -1.144 0.290

21
product, -0.01 eV relative to the reactant
C -0.731 0.752 2.288
C -0.123 1.361 1.024
C 0.336 0.302 0.069
C -0.408 -0.153 -0.986
C -1.767 0.421 -1.286
C 0.099 -1.187 -1.833
C 1.318 -1.717 -1.581
N 2.051 -1.265 -0.526
C 1.643 -0.273 0.355
O 2.369 0.054 1.286
H -1.028 1.530 2.990
H -1.611 0.153 2.049
H -0.002 0.109 2.778
H 0.742 1.961 1.305
H -0.844 2.018 0.539
H -1.687 1.457 -1.617
H -2.259 -0.145 -2.074
H -2.405 0.407 -0.405
H -0.481 -1.550 -2.668
H 1.764 -2.500 -2.174
H 2.956 -1.658 -0.324

Changing bonds at start, saddle and product (Å; atoms numbered as listed): O10-H21 0.96, 1.37, 2.42; N8-H21 2.22, 1.29, 1.01